Easiest reactions found, calculated (electronic energies, gas phase; reactants and products apart; closed-shell steps only; from a machine-learned potential)

reaction, reaction energy, barrier (kcal/mol)
Cl/C=C/C1CN1.O/C=C/NS>>O[C@@H](/C=N\S)[C@@H](Cl)C[C@H]1CN1  -35.9 ± 0.8  32.4 ± 0.8
Cl/C=C/C1CN1.O/C=C/NS>>O[C@@H](/C=N\S)[C@H](CCl)[C@@H]1CN1  -30.1 ± 0.8  32.4 ± 0.8
Cl/C=C/C1CN1.O/C=C/NS>>O[C@@H](/C=[NH+]\[S-])[C@@H](Cl)C[C@H]1CN1  -31.5 ± 0.8  40.5 ± 2.1
Cl/C=C/C1CN1.O/C=C/NS>>O[C@@H](CNS)N1C[C@@H]1/C=C/Cl  -26.0 ± 0.8  57.1 ± 0.8
COC1=C(F)OCCC1=O>>C=C.COC(=C=O)C(=O)F  29.4 ± 0.7  50.4 ± 0.7
COC1=C(F)OCCC1=O>>COC1=C(F)OCC=C1O  17.0 ± 0.7  66.1 ± 0.7
COC1=C(F)OCCC1=O>>C=CC(=O)C(OC)C(=O)F  -4.2 ± 0.7  85.7 ± 0.7
C/N=C(/S)NS.O=CSNNP>>C=N[C@@](S)(NS)[C@H](O)SNNP  0.1 ± 0.8  49.1 ± 0.8
C/N=C(/S)NS.O=CSNNP>>C=N[C@@](S)(NS)[C@@H](O)SNNP  -0.2 ± 0.8  49.1 ± 0.9
CCO/C(C)=N/CN>>C=NC(=C)OCC.N  25.8 ± 0.6  48.1 ± 0.6
CCO/C(C)=N/CN>>C=C.CC(=O)NCN  3.4 ± 0.6  50.8 ± 0.6
CCO/C(C)=N/CN>>CCN(CN)C(C)=O  -16.8 ± 0.6  59.7 ± 0.6
CCO/C(C)=N/CN>>C=NC(C)(N)OCC  8.5 ± 0.6  64.2 ± 0.6
C=C[SiH](C)CCl>>C[SiH](Cl)C1CC1  -29.3 ± 0.4  54.3 ± 0.4
C=C[SiH](C)CCl>>C=C[Si](C)(C)Cl  -45.0 ± 0.4  54.5 ± 0.4
C=C[SiH](C)CCl>>C=C[SiH](Cl)CC  -30.2 ± 0.4  61.6 ± 0.4
C=C[SiH](C)CCl>>C[C@@H]1[C@@H](Cl)[Si@@H]1C  17.0 ± 0.4  70.3 ± 0.4
C=C[SiH](C)CCl>>C=C[Si](=C)C.Cl  35.3 ± 0.4  77.6 ± 2.0
C=C[SiH](C)CCl>>C[Si]1(CCl)C=C1.[H][H]  48.4 ± 0.4  93.1 ± 0.4
C=C[SiH](C)CCl>>C#C.C[SiH2]CCl  45.8 ± 0.4  95.1 ± 0.5
CC(O)(Cl)C=O.S=C1SC=C1Cl>>C[C@@](O)(Cl)[C@H]1OSC2=C(Cl)[C@H]1S2  30.2 ± 0.9  41.3 ± 0.9
CC(O)(Cl)C=O.S=C1SC=C1Cl>>C[C@@](O)(Cl)[C@@H]1OSC2=C(Cl)[C@@H]1S2  30.3 ± 0.9  42.1 ± 0.9
C[C@@](O)(Br)[Si@@](C)(N)[SiH2]O>>Br.CC(=O)[Si](C)(N)[SiH2]O  15.5 ± 0.6  24.1 ± 0.6
C[C@@](O)(Br)[Si@@](C)(N)[SiH2]O>>CC(C)(O)[Si](N)(Br)[SiH2]O  -24.8 ± 0.7  34.5 ± 0.7
C[C@@](O)(Br)[Si@@](C)(N)[SiH2]O>>C=C(Br)[Si](C)(N)[SiH2]O.O  17.9 ± 0.6  73.2 ± 0.6
CNCOC=O.NC#CCS>>CNCOC(O)SCC#CN  2.6 ± 0.8  43.7 ± 0.8
CNCOC=O.NC#CCS>>CNC(OC=O)/C(=[C-]\[NH3+])CS  16.6 ± 0.8  72.6 ± 0.8